Lowest calculated barriers found (gas phase, electronic energies; relative to separate molecules; products apart, ions in contact; closed-shell steps only; machine-learned potential)

reaction, barrier, reaction energy (eV)
COCN(C#[O+])CC=O >> C=O.C=[N+](C=O)CC=O  1.38 ± 0.03  +0.18 ± 0.03
COCN(C#[O+])CC=O >> COC[NH+]1C=COC1=O  2.25 ± 0.03  -0.18 ± 0.03
COCN(C#[O+])CC=O >> O=C1COCN1CC=[OH+]  2.27 ± 0.03  -0.15 ± 0.03
O=C([SiH3])C1COC1 >> C1OCC1C1O[SiH2]1  2.28 ± 0.02  -0.18 ± 0.02
O=C([SiH3])C1COC1 >> C=CCO[SiH3].[C-]#[O+]  2.38 ± 0.02  -1.57 ± 0.02
O=C([SiH3])C1COC1 >> C=CC(=O)[SiH3].C=O  2.49 ± 0.09  +0.29 ± 0.02
O=C([SiH3])C1COC1 >> OC(=[SiH2])C1COC1  2.51 ± 0.02  +1.13 ± 0.02
O=C([SiH3])C1COC1 >> [SiH3]C1=CCOCO1  2.63 ± 0.09  -0.68 ± 0.02
O=C([SiH3])C1COC1 >> CC1CO[SiH2]C1=O  2.82 ± 0.02  -2.50 ± 0.02
O=C([SiH3])C1COC1 >> OC([SiH3])=C1COC1  2.97 ± 0.02  +0.26 ± 0.02
O=C([SiH3])C1COC1 >> C=C(CO)C(=O)[SiH3]  3.30 ± 0.02  -0.67 ± 0.02
COC=C1CC1.NCCNP >> COC(PNCCN)C1CC1  1.49 ± 0.03  -1.51 ± 0.03
COC=C1CC1.NCCNP >> COC(C1CC1)N(P)CCN  2.31 ± 0.03  -1.25 ± 0.03
COC=C1CC1.NCCNP >> CO[C@@H](C1CC1)[C@H](N)CNP  3.84 ± 0.03  -1.35 ± 0.03
COC=C1CC1.NCCNP >> COCC1(NCCNP)CC1  3.90 ± 0.03  -1.29 ± 0.03
CN1CSCOO1 >> C=O.C[N+](=O)C[S-]  0.37 ± 0.02  -0.03 ± 0.02
C/N=C1/CC1=S.SSCCl >> C/N=C1/CC1SS(=S)CCl  0.20 ± 0.03  -0.79 ± 0.03
C=NC(C=N)(OC)OCC >> C/N=C(/C=N)OC.CC=O  1.95 ± 0.03  +0.11 ± 0.03
C=NC(C=N)(OC)OCC >> C=O.CCO/C(C=N)=N\C  2.00 ± 0.03  +0.36 ± 0.03
C=NC(C=N)(OC)OCC >> C/N=C(\C=N)OC.CC=O  2.00 ± 0.03  -0.03 ± 0.03
CN(O)C[C@@]1(Br)OC[C@H]1F >> CN(O)CC(=O)C(F)CBr  2.63 ± 0.03  -0.86 ± 0.03
CN(O)C[C@@]1(Br)OC[C@H]1F >> C=NC[C@@]1(Br)OC[C@H]1F.O  2.66 ± 0.03  -0.89 ± 0.03
CN(O)C[C@@]1(Br)OC[C@H]1F >> C=CF.CN(O)CC(=O)Br  2.78 ± 0.03  -0.04 ± 0.03
CN(O)C[C@@]1(Br)OC[C@H]1F >> C=O.CN(O)C/C(Br)=C\F  2.93 ± 0.09  +0.77 ± 0.03
CN(O)C[C@@]1(Br)OC[C@H]1F >> C/[NH+]=C/[C@@]1(Br)OC[C@H]1F.[OH-]  3.20 ± 0.03  +1.24 ± 0.03
CN(O)C[C@@]1(Br)OC[C@H]1F >> CN(O)CC1(Br)C=CO1.F  3.25 ± 0.03  +0.86 ± 0.03
CN(O)C[C@@]1(Br)OC[C@H]1F >> CN=O.C[C@@]1(Br)OC[C@H]1F  4.75 ± 0.03  +0.86 ± 0.03
CC1(ON)N/C1=N\F >> C/C(=N\C#N)ON.F  1.15 ± 0.03  -3.17 ± 0.02
CC1(ON)N/C1=N\F >> CC1=NC/1=N\F.NO  2.38 ± 0.03  +0.98 ± 0.02
N/C(O)=C\CP(N)COCS >> N.NP(CC=C=O)COCS  1.72 ± 0.03  +0.66 ± 0.03
N/C(O)=C\CP(N)COCS >> NP(C/C=C(\[NH3+])[O-])COCS  1.78 ± 0.03  +0.87 ± 0.03
N/C(O)=C\CP(N)COCS >> C=S.N/C(O)=C\CP(N)CO  1.78 ± 0.03  +0.82 ± 0.03
N/C(O)=C\CP(N)COCS >> NC(=O)CCP(N)COCS  1.80 ± 0.03  -0.99 ± 0.03
N/C(O)=C\CP(N)COCS >> C=CC(=N)O.NPCOCS  2.61 ± 0.03  +0.78 ± 0.03
N/C(O)=C\CP(N)COCS >> N=C(O)CCP(N)COCS  2.78 ± 0.03  -0.43 ± 0.03
N/C(O)=C\CP(N)COCS >> N=C=CCP(N)COCS.O  2.81 ± 0.03  +1.14 ± 0.03
N#CC/C=N/O.Nc1ncoc1N >> N#CC[C@@H](N=O)[C@]1(N)N=CO[C@H]1N  1.45 ± 0.04  +0.06 ± 0.04
N#CC/C=N/O.Nc1ncoc1N >> N=C(C/C=N/O)C1(N)N=COC1=N  1.50 ± 0.04  -0.15 ± 0.04
ClCOc1cnn[nH]1.NNC(=O)Cl >> ClCOc1cn[nH]n1.NNC(=O)Cl  1.52 ± 0.04  -0.31 ± 0.04
ClCOc1cnn[nH]1.NNC(=O)Cl >> NN[C@@](O)(Cl)[C@@H](Cl)Oc1cnn[nH]1  3.20 ± 0.04  +0.26 ± 0.04
CCCC1=CCC1(C)C >> C=CC(CCC)=C(C)C  1.72 ± 0.02  -0.26 ± 0.02
CCCC1=CCC1(C)C >> C=C.C=C1CCC1(C)C  2.63 ± 0.02  +1.13 ± 0.02
CCCC1=CCC1(C)C >> CCC[C@@]12C[C@@H]1C2(C)C  3.58 ± 0.02  +0.78 ± 0.02